Easiest reactions found, calculated (gas phase, no zero-point energy; reactants and products apart)

CC(=N)C=C=O.FCCS
  CC(=N)CC(=O)SCCF   barrier 37 ± 1 kcal/mol, ΔE -30 ± 1 kcal/mol  (addition)
  CC(=N)C(C=O)SCCF   barrier 47 ± 2 kcal/mol, ΔE -16 ± 1 kcal/mol  (addition)
  C/C(=C/C=O)NSCCF   barrier 54 ± 2 kcal/mol, ΔE -17 ± 1 kcal/mol  (addition)
  C/C(N)=C/C(=O)C(S)CF   barrier 55 ± 1 kcal/mol, ΔE -35 ± 1 kcal/mol  (addition)
CC1=CSC(N)C1
  C/C(=C/S)CC=N   barrier 40 ± 1 kcal/mol, ΔE 17 ± 1 kcal/mol
  C[C@]1(C=S)C[C@H]1N   barrier 45 ± 1 kcal/mol, ΔE 25 ± 1 kcal/mol  ([1,3] shift of a group)
  CC(C=S)CC=N   barrier 48 ± 1 kcal/mol, ΔE 18 ± 1 kcal/mol
  Cc1ccsc1.N   barrier 62 ± 1 kcal/mol, ΔE -2 ± 1 kcal/mol  (loss of ammonia)
  C/C(C=S)=C/CN   barrier 63 ± 1 kcal/mol, ΔE 20 ± 1 kcal/mol
  CC(C=S)/C=C/N   barrier 69 ± 1 kcal/mol, ΔE 20 ± 1 kcal/mol
O=C1[C@@H]2S[C@H]12
  O=C=CC=S   barrier 34 ± 2 kcal/mol, ΔE -36 ± 1 kcal/mol
  [O-]C1=C=[S+]C1   barrier 63 ± 1 kcal/mol, ΔE 16 ± 1 kcal/mol
  O=CC1=CS1   barrier 72 ± 1 kcal/mol, ΔE 4 ± 1 kcal/mol
  OC1=C2SC12   barrier 84 ± 1 kcal/mol, ΔE 33 ± 1 kcal/mol  ([1,3] hydrogen shift)
CC1(C)CP1F
  C=C(C)CPF   barrier 49 ± 1 kcal/mol, ΔE 6 ± 1 kcal/mol
  CC(C)=CPF   barrier 55 ± 1 kcal/mol, ΔE 4 ± 1 kcal/mol
  CC(C)/C=P\F   barrier 62 ± 1 kcal/mol, ΔE 1 ± 1 kcal/mol
  C=C(C)P(C)F   barrier 68 ± 1 kcal/mol, ΔE -2 ± 1 kcal/mol
  CC1(C)C=P1.F   barrier 74 ± 1 kcal/mol, ΔE 49 ± 1 kcal/mol  (loss of hydrogen fluoride)
  CC12CP1C2.F   barrier 78 ± 1 kcal/mol, ΔE 39 ± 1 kcal/mol  (loss of hydrogen fluoride)